Lowest calculated barriers found (electronic energies, gas phase; relative to separate molecules; products apart, ions in contact; closed-shell steps only; machine-learned potential)

# O=CN(Br)C1=CCC=C[SiH2]1
1. Br.O=C=NC1=CCC=C[SiH2]1; reaction energy -14.4 ± 0.7 kcal/mol, barrier 47.0 ± 2.2 kcal/mol
2. [Br-].[OH+]=C/N=C1\C=CC=C[SiH2]1; reaction energy +18.0 ± 2.1 kcal/mol, barrier 56.4 ± 0.7 kcal/mol
3. O[C@H]1N(Br)[C@@]12C=CC=C[SiH2]2; reaction energy +27.3 ± 0.7 kcal/mol, barrier 65.7 ± 0.7 kcal/mol
4. BrN1COC2CC=C[SiH]=C21; reaction energy +37.5 ± 0.7 kcal/mol, barrier 78.0 ± 0.7 kcal/mol

# C=C=C=C(C)OC=O
1. C=C=C(C=O)C(C)=O; reaction energy -16.6 ± 0.3 kcal/mol, barrier 38.9 ± 0.4 kcal/mol
2. CC(=O)C#CCC=O; reaction energy -11.2 ± 0.3 kcal/mol, barrier 55.9 ± 0.3 kcal/mol
3. C=C(C#CC)OC=O; reaction energy -8.6 ± 0.3 kcal/mol, barrier 60.5 ± 0.3 kcal/mol
4. C=C=C1C(=C)OC1O; reaction energy +10.2 ± 0.3 kcal/mol, barrier 71.0 ± 2.0 kcal/mol

# C=NC1=CC(N)PC1
1. N[C@H]1PCC2=NC[C@H]21; reaction energy +11.6 ± 0.6 kcal/mol, barrier 41.1 ± 0.6 kcal/mol
2. C=NC1=CC=PC1.N; reaction energy +4.9 ± 0.6 kcal/mol, barrier 45.9 ± 0.6 kcal/mol
3. C=Nc1cc[pH]c1.N; reaction energy +7.4 ± 0.6 kcal/mol, barrier 50.9 ± 0.6 kcal/mol
4. C=N/C(=C/C=N)CP; reaction energy +13.9 ± 0.6 kcal/mol, barrier 51.5 ± 2.1 kcal/mol
5. C/N=C1/CP2[C@H](N)[C@@H]12; reaction energy +7.8 ± 0.6 kcal/mol, barrier 68.9 ± 0.6 kcal/mol
6. C=NC(=C)/C=C(/N)P; reaction energy +16.1 ± 0.6 kcal/mol, barrier 69.4 ± 0.6 kcal/mol
7. C=N[C@H]1CP[C@@H]2N[C@@H]21; reaction energy +12.6 ± 0.6 kcal/mol, barrier 82.8 ± 0.6 kcal/mol

# CC(O)([SiH3])Cl.O=C1NCC1=S
1. C[C@](O)(Cl)[SiH2]S[C@H]1CNC1=O; reaction energy -53.0 ± 0.8 kcal/mol, barrier 22.9 ± 0.8 kcal/mol
2. CC(O)(Cl)[SiH2]OC1=C(S)CN1; reaction energy -31.7 ± 0.8 kcal/mol, barrier 27.5 ± 0.8 kcal/mol
3. OC1=C(SCC(O)([SiH3])Cl)CN1; reaction energy +1.0 ± 0.8 kcal/mol, barrier 60.6 ± 0.8 kcal/mol

# CCOCC(C)Br
1. Br.C/C=C\OCC; reaction energy +18.7 ± 0.5 kcal/mol, barrier 53.3 ± 0.5 kcal/mol
2. Br.C=CCOCC; reaction energy +23.6 ± 0.5 kcal/mol, barrier 54.6 ± 0.5 kcal/mol
3. Br.C/C=C/OCC; reaction energy +17.6 ± 0.5 kcal/mol, barrier 55.0 ± 0.5 kcal/mol
4. CCCOC(C)Br; reaction energy -4.6 ± 0.5 kcal/mol, barrier 77.2 ± 0.5 kcal/mol
5. CCOC(Br)CC; reaction energy -4.7 ± 0.5 kcal/mol, barrier 112.5 ± 0.6 kcal/mol

# C/[S+]=C(\C)CO
1. CC1C(O)[S+]1C; reaction energy -4.5 ± 0.4 kcal/mol, barrier 22.3 ± 0.4 kcal/mol
2. CS/C(C)=C/[OH2+]; reaction energy +26.6 ± 0.4 kcal/mol, barrier 59.7 ± 0.5 kcal/mol
3. C=C(C)[S+](C)O; reaction energy +6.7 ± 0.4 kcal/mol, barrier 67.2 ± 0.4 kcal/mol

# CCC(=O)OC1=NSCC1=O
1. CC=C=O.O=C1CSN=C1O; reaction energy +33.0 ± 0.8 kcal/mol, barrier 52.9 ± 0.8 kcal/mol
2. CCC(=O)OC1N=[S+]C=C1[O-]; reaction energy +25.6 ± 0.8 kcal/mol, barrier 56.4 ± 0.8 kcal/mol
3. CCC(=O)Oc1nscc1O; reaction energy -9.6 ± 0.8 kcal/mol, barrier 57.9 ± 0.8 kcal/mol
4. C/C=C1/OC2=NSCC2(O)O1; reaction energy +26.9 ± 0.8 kcal/mol, barrier 61.7 ± 0.8 kcal/mol
5. C/C=C(/O)OC1=NSCC1=O; reaction energy +24.2 ± 0.8 kcal/mol, barrier 68.8 ± 2.1 kcal/mol
6. C/C=C(\[O-])OC1=C(O)C[S+]=N1; reaction energy +52.6 ± 2.2 kcal/mol, barrier 69.4 ± 2.1 kcal/mol

# O/C=C\C1CC1.O=C(Cl)CC12N=S1O2
1. Cl.O=C(CC12N=S1O2)O/C=C\C1CC1; reaction energy -9.6 ± 1.0 kcal/mol, barrier 23.4 ± 1.0 kcal/mol
2. OC(Cl)(CC12N=S1O2)O/C=C\C1CC1; reaction energy -8.3 ± 1.0 kcal/mol, barrier 40.5 ± 1.0 kcal/mol

# C[C@H]1[C@@H](C)[C@]1(C)S
1. CCC(C)C(C)=S; reaction energy -11.4 ± 0.5 kcal/mol, barrier 55.8 ± 0.5 kcal/mol

# C=C1SC[C@H](F)[C@@]1(CC)CN
1. C=N.CCC1=C(C)SCC1F; reaction energy +19.4 ± 0.8 kcal/mol, barrier 46.5 ± 0.8 kcal/mol
2. C=C1SC=CC1(CC)CN.F; reaction energy +11.8 ± 0.8 kcal/mol, barrier 62.3 ± 0.8 kcal/mol
3. C=C(F)C(CC)(CN)C(C)=S; reaction energy +17.4 ± 0.8 kcal/mol, barrier 89.1 ± 2.1 kcal/mol
4. C=C1SC[C@H](F)[C@@H]1CC.C=N; reaction energy +23.1 ± 0.8 kcal/mol, barrier 99.5 ± 0.8 kcal/mol
5. NC[C@@]12CCC[C@H]1SC[C@@H]2F; reaction energy -5.5 ± 0.8 kcal/mol, barrier 108.3 ± 0.8 kcal/mol

# O/C=N/C1CN1.S=C1COCS1
1. OCN(SC1=COCS1)C1CN1; reaction energy +6.6 ± 0.8 kcal/mol, barrier 44.4 ± 0.8 kcal/mol

# NC(=C=C1CC1N)C=O
1. N=CCC#CC(N)C=O; reaction energy -9.6 ± 0.6 kcal/mol, barrier 39.0 ± 0.6 kcal/mol
2. NC1=COCC(N)C#C1; reaction energy +13.1 ± 0.7 kcal/mol, barrier 51.7 ± 2.1 kcal/mol
3. CC(N)C#CC(=N)C=O; reaction energy -14.6 ± 0.6 kcal/mol, barrier 57.1 ± 0.7 kcal/mol
4. N=C(C=O)/C=C1/CC1N; reaction energy -9.9 ± 0.6 kcal/mol, barrier 63.6 ± 0.7 kcal/mol